[1,3] hydrogen shift: 15 computed examples (gas phase, no zero-point energy; closed-shell steps only; from a machine-learned potential, ±0.6 kcal/mol)

(reaction energy; kcal/mol)
NC=C=C(NO)OCN | N=C/C=C(\NO)OCN | -20.4
CC1=NN2COC(=N1)C2 | C=C1N=C2CN(CO2)N1 | 7.3
OC1=CCSS1 | O=C1CCSS1 | -20.3
N/C=C1/OCCC1N | N=C[C@@H]1OCC[C@@H]1N | 1.1
CC1C(=O)BN=C1N | CC1=C(O)BN=C1N | 5.8
COCC1=NOCC1 | CO/C=C1\CCON1 | 15.8
CC=C=C(N)C(CC)CC | C/C=C\C(=N)C(CC)CC | -15.3
C=C(N)C(N)(C#N)CC | [CH-]=C([NH3+])C(N)(C#N)CC | 75.7
C[C@@H]([SiH3])C(=N)[C@@H](Cl)Br | CC([SiH3])/C(N)=C(\Cl)Br | 2.0
CN[C@@]1(N=O)OC(=N)C[C@@H]1C | C[NH2+]C1(N=O)OC(=N)C[C-]1C | 56.2
O=C1ON2COC12 | OC1=C2OCN2O1 | 60.8
CCC(=N)/N=N/C(O)=S | CCC(=N)/N=N/C(=O)S | -1.6
CC[C@@]1(S)NC[C@@]1(C)O | CC[C@@]1([S-])[NH2+]C[C@@]1(C)O | 12.5
C=C(N)/C(S)=C(\C)CNC | CNC/C(C)=C(\S)C(C)=N | -3.3
C/C=C(\O)[SiH2]C | CCC(=O)[SiH2]C | -5.0